Calculated reactions, lowest barriers found (gas phase, no zero-point energy; reactants and products apart; from a machine-learned potential)

N=C=NC1(Cl)CCS1
→ Cl.N=C=NC1=CCS1: ΔE = 66 ± 2 kJ/mol, barrier 127 ± 2 kJ/mol  (loss of hydrogen chloride)
→ N=C1N=C(Cl)CCS1: ΔE = -80 ± 2 kJ/mol, barrier 140 ± 2 kJ/mol  ([1,3] shift of a group)
→ N#C/N=C(\Cl)CCS: ΔE = -40 ± 2 kJ/mol, barrier 159 ± 2 kJ/mol
→ ClC1=CCS1.N#CN: ΔE = 71 ± 2 kJ/mol, barrier 210 ± 2 kJ/mol
→ N=C/N=C(/Cl)CC=S: ΔE = 20 ± 2 kJ/mol, barrier 233 ± 9 kJ/mol
→ N#CNC1(Cl)CCS1: ΔE = -15 ± 2 kJ/mol, barrier 330 ± 2 kJ/mol
→ CCS/C(Cl)=N/C#N: ΔE = -44 ± 2 kJ/mol, barrier 347 ± 2 kJ/mol

NCSC(N)(Cl)CP
→ Cl.N=C(CP)SCN: ΔE = 39 ± 2 kJ/mol, barrier 103 ± 3 kJ/mol  (loss of hydrogen chloride)
→ Cl.NCS/C(N)=C/P: ΔE = 55 ± 2 kJ/mol, barrier 127 ± 2 kJ/mol  (loss of hydrogen chloride)
→ N=C(Cl)CP.NCS: ΔE = 64 ± 2 kJ/mol, barrier 228 ± 2 kJ/mol
→ N/C(Cl)=C\P.NCS: ΔE = 86 ± 2 kJ/mol, barrier 242 ± 2 kJ/mol

C1=C2CN=C2C1.CC(=O)/N=C/S
→ CC1=N[C@@H](S)[C@@H]2CC3=NC[C@]32O1: ΔE = -205 ± 4 kJ/mol, barrier 53 ± 4 kJ/mol  ([4+2] cycloaddition)
→ CC1=N[C@@H](S)[C@@]23CN=C2C[C@H]3O1: ΔE = -220 ± 4 kJ/mol, barrier 62 ± 4 kJ/mol  ([4+2] cycloaddition)

C[C@@H]1C[C@@H]1C(=O)O
→ C=CCC=C(O)O: ΔE = 93 ± 1 kJ/mol, barrier 190 ± 1 kJ/mol
→ CC(C)C1OC1=O: ΔE = 91 ± 1 kJ/mol, barrier 256 ± 1 kJ/mol
→ CCCC1OC1=O: ΔE = 97 ± 1 kJ/mol, barrier 270 ± 1 kJ/mol
→ CC(O)CC=C=O: ΔE = 83 ± 1 kJ/mol, barrier 299 ± 8 kJ/mol
→ C=C(CC)C(=O)O: ΔE = -22 ± 1 kJ/mol, barrier 326 ± 9 kJ/mol
→ CC1CC1=C(O)O: ΔE = 163 ± 1 kJ/mol, barrier 332 ± 1 kJ/mol  ([1,3] hydrogen shift)
→ C[C@@H]1CC(=O)[C@@H]1O: ΔE = 79 ± 1 kJ/mol, barrier 444 ± 1 kJ/mol

COCCC(=O)CC(O)C(F)F
→ C=C(O)CCOC.O=CC(F)F: ΔE = 129 ± 4 kJ/mol, barrier 186 ± 4 kJ/mol
→ COCCC(=O)/C=C/C(F)F.O: ΔE = 66 ± 4 kJ/mol, barrier 268 ± 4 kJ/mol  (loss of water)
→ C=C(O)CCOC.OC=C(F)F: ΔE = 179 ± 4 kJ/mol, barrier 309 ± 4 kJ/mol
→ CCOC.O=C1CC(C(F)F)O1: ΔE = 58 ± 4 kJ/mol, barrier 362 ± 4 kJ/mol
→ COCCC(C)=O.O=CC(F)F: ΔE = 89 ± 4 kJ/mol, barrier 413 ± 4 kJ/mol

CNOC(=O)OC#N
→ C=N.N#COC(=O)O: ΔE = -87 ± 2 kJ/mol, barrier 156 ± 2 kJ/mol
→ N#COC(=O)OCN: ΔE = -172 ± 2 kJ/mol, barrier 204 ± 2 kJ/mol
→ Cn1oc(=O)oc1=N: ΔE = -103 ± 2 kJ/mol, barrier 207 ± 2 kJ/mol
→ CN=O.N#CO[C]O: ΔE = 311 ± 2 kJ/mol, barrier 347 ± 2 kJ/mol

CS(=O)CC(=O)CC(O)C1CCC1
→ C=C(O)CC(O)C1CCC1.C=S=O: ΔE = 110 ± 4 kJ/mol, barrier 185 ± 4 kJ/mol
→ C[S+](O)/C=C(/[O-])CC(O)C1CCC1: ΔE = 83 ± 4 kJ/mol, barrier 189 ± 4 kJ/mol  ([1,3] hydrogen shift)
→ O=C=CC(O)C1CCC1.[CH2-][S+](C)O: ΔE = 244 ± 4 kJ/mol, barrier 274 ± 4 kJ/mol
→ C=C(O)CS(C)=O.OC=C1CCC1: ΔE = 147 ± 4 kJ/mol, barrier 275 ± 4 kJ/mol
→ CS(=O)CC(=O)CC=C1CCC1.O: ΔE = 70 ± 4 kJ/mol, barrier 337 ± 4 kJ/mol  (loss of water)

C/C=N/C(=C\OC)N=O
→ CO[C@@H]1C(N=O)=N[C@@H]1C: ΔE = 61 ± 9 kJ/mol, barrier 220 ± 9 kJ/mol  (ring closure (ring of 4))
→ CC(C)/N=C(\C=O)N=O: ΔE = -25 ± 3 kJ/mol, barrier 253 ± 9 kJ/mol  ([1,5] shift of a group)
→ C=CN/C(=C\OC)N=O: ΔE = -1 ± 3 kJ/mol, barrier 305 ± 3 kJ/mol  ([1,3] hydrogen shift)